Calculated relative energies of isomers, kcal/mol (gas phase, electronic energies; best shapes found; ±0.6 kcal/mol)

| isomer | energy |
|---|---|
| O=C(O)CNC(S)BO | 0.0 |
| O=C(S)CNC(O)BO | 12.1 |
| OBC(O)NCC(O)=S | 14.4 |
| OB[C@H]1NC[C@](O)(S)O1 | 17.1 |

| isomer | energy |
|---|---|
| C[C@H]1S[C@]1(C#N)N1CC1 | 0.0 |
| C=CC(S)(C#N)N1CC1 | 7.1 |
| C=CC1(N2CC2)SC1=N | 18.6 |
| C=CC([S-])(C#N)[NH+]1CC1 | 23.4 |

| isomer | energy |
|---|---|
| [O-]CC(Br)C1CC1 | 0.0 |
| OC[C-](Br)C1CC1 | 14.9 |
| [CH2-][C@H]1COC[C@@H]1Br | 21.9 |
| [CH2-][C@H]1COC[C@H]1Br | 23.2 |

| isomer | energy |
|---|---|
| CC1NCSC1=O | 0.0 |
| C=NC(C)C(O)=S | 20.3 |
| CC1C(=O)N1CS | 40.2 |
| C[C@H]1N2CS[C@]12O | 45.7 |